Calculated reactions, lowest barriers found (electronic energies, gas phase; relative to separate molecules; machine-learned potential, ±0.8 kcal/mol)

{
  "reactant": "CN(C)SCO.C[Si]12CC1=C2N",
  "reactions_kcal_mol": [
    {
      "product": "CN(C)SC[OH+][Si-](C)CC#CN",
      "reaction_energy": -0.9,
      "barrier": 13.5
    }
  ]
}